Computed barriers for different R in [R]C=CCCl with hydrogen chloride (addition) (gas phase, no zero-point energy; relative to separate molecules; lowest routes found; from a machine-learned potential, ±0.6 kcal/mol)

R = carbamoyl: Cl.NC(=O)/C=C/CCl → NC(=O)CC(Cl)CCl

R,barrier relative to R = H / kcal/mol,reaction energy / kcal/mol
4-cyanophenyl,4.1,-17.4
allyl,0.1,-19.5
acetoxy,7.7,-18.2
cyano,6.2,-18.4
methylthio,4.1,-16.5
4-methoxyphenyl,2.8,-16.9
silyl,0.3,-19.2
propargyl,1.8,-20.5
4-fluorophenyl,3.3,-17.9
H,0.0,-21.9
carbamoyl,1.2,-18.2
trimethylsilyl,-1.6,-19.2
trifluoromethoxy,8.1,-18.6
oxiranyl,1.8,-18.1
methylsulfinyl,2.5,-18.9
(R = H: 37.8 kcal/mol)